Computed reactions and their energies (gas phase, no zero-point energy; relative to separate molecules; products apart, ions in contact; closed-shell steps only; machine-learned potential, ±0.6 kcal/mol)

CCB(N)C[OH:3].S=[C:1](Cl)[N:2]1CO1>>CCB(N)C[O:3][C:1]([S-])(Cl)[NH+:2]1CO1
broken O3–H4; formed C1–O3, N2–H4
reaction energy +11 kcal/mol

CC([S:1][SH:2])[C:3](CO)=[S:4]>>CC1[S:1](=[S:2])[C:3]1(CO)[SH:4]
broken S2–H5; formed S1–C3, S4–H5
reaction energy +10 kcal/mol

CC(S[SH:1])C(CO)=[S:2]>>CC(S[S-:1])C(CO)=[SH+:2]
broken S1–H3; formed S2–H3
reaction energy +29 kcal/mol

CC(S[SH:1])[C:2](CO)=[S:3]>>C[C@H]1S[S:1][C@@:2]1(CO)[SH:3]
broken S1–H4; formed S1–C2, S3–H4
reaction energy 0 kcal/mol

CC(SS)C(=[S:1])[CH2:2]O>>CC(SS)/C([SH:1])=[CH:2]\O
broken C2–H3; formed S1–H3
reaction energy -2 kcal/mol

COC[CH2:1]C(=O)/[CH:2]=C(/C)[O-]>>COC/[CH:1]=C(\[O-])[CH2:2]C(C)=O
broken C1–H3; formed C2–H3
reaction energy +12 kcal/mol

COCCC(=O)/[CH:1]=C(\[O-])[CH3:2]>>COCCC(=O)[CH2:1]C([O-])=[CH2:2]
broken C2–H3; formed C1–H3
reaction energy +18 kcal/mol

C/C([O-])=C/[C:2](=O)[CH2:1][CH2:3][O:4]C>>C/C([O-])=C/[C:2](=O)[O:4]C.[CH2:1]=[CH2:3]
broken C1–C2, C3–O4; formed C2–O4
reaction energy +10 kcal/mol

C/C([O-])=[CH:1]/C(=O)CC[O:2][CH3:3]>>CC(=O)[CH:1](C(=O)CC[O-:2])[CH3:3]
broken O2–C3; formed C1–C3
reaction energy +9 kcal/mol

C/C([O-])=C/C(=O)C[CH2:1][O:2][CH3:3]>>C/C([O-])=C/C(=O)C[CH3:1].[O:2]=[CH2:3]
broken C1–O2, C3–H4; formed C1–H4
reaction energy +1 kcal/mol

C/C([O-])=[CH:2]/C(=O)[CH2:1]C[O:3][CH3:4]>>CC(=O)[CH:2]1C([O-])=[CH:1]C[O:3]1.[CH4:4]
broken C1–H5, O3–C4; formed C2–O3, C4–H5
reaction energy +21 kcal/mol

C1C[NH:4]C(=[O:3])S1.COC[C:1](O)=[O:2]>>COC[C:1](O)([OH:2])[O:3]C1=[N:4]CCS1
broken N4–H5; formed C1–O3, O2–H5
reaction energy +11 kcal/mol

C1CS[C:3](=[O:2])N1.CO[CH2:1]C(=O)O>>CO[C@@H:1](C(=O)O)[C@@:3]1([OH:2])NCCS1
broken C1–H4; formed C1–C3, H4–O2
reaction energy +3 kcal/mol

O=C(O)CO[CH3:1].O=[C:2]1NCC[S:3]1>>O=C(O)CO[CH2:1][C:2](=O)NCC[SH:3]
broken C1–H4, C2–S3; formed C1–C2, H4–S3
reaction energy -6 kcal/mol

CCC(C)(NS)[CH2:1][CH2:2][Cl:3]>>CCC(C)(NS)[CH:1]=[CH2:2].[ClH:3]
broken C1–H4, C2–Cl3; formed Cl3–H4
reaction energy +19 kcal/mol

CC[C:1](CCCl)([CH3:2])[NH:3]S>>CC[C:1](CCCl)=[CH2:2].S[NH2:3]
broken C1–N3, C2–H4; formed N3–H4
reaction energy +20 kcal/mol

CC[C:1](CCCl)([CH3:2])[NH:3]S>>CC/[C:1](CCCl)=[N:3]\S.[CH4:2]
broken C1–C2, N3–H4; formed C2–H4
reaction energy +9 kcal/mol

CC[C:1](C)([CH2:2]CCl)[NH:3]S>>CC/[C:1](C)=[N:3]\S.ClC[CH3:2]
broken C1–C2, N3–H4; formed C2–H4
reaction energy +11 kcal/mol

C[CH2:1][C:2](CCCl)(NS)[CH3:3]>>C[CH3:1].SN[C:2](CCCl)=[CH2:3]
broken C1–C2, C3–H4; formed C1–H4
reaction energy +20 kcal/mol

CNC[C:1](O)=[O:2].NOC(S)[OH:3]>>CNC[C:1](O)([OH:2])[O:3]C(S)ON
broken O3–H4; formed C1–O3, O2–H4
reaction energy -1 kcal/mol

CNC[C:1](O)=[O:2].NO[CH:3](O)S>>CNC[C:1](O)([OH:2])[C:3](O)(S)ON
broken C3–H4; formed C1–C3, O2–H4
reaction energy -4 kcal/mol

C=C(C)[BH2-]/[O+:1]=C1\[CH2:2][C:3]1(Br)[SH:4]>>C=C(C)[BH2-][OH+:1]C(=[CH2:2])[C:3](Br)=[S:4]
broken C2–C3, S4–H5; formed O1–H5
reaction energy -25 kcal/mol

C=C(C)[BH2-]/[O+]=C1\[CH2:1][C:2]1(S)Br>>C=C(C)[BH2-]OC(=[CH2:1])[C:2](=[SH+])Br
broken C1–C2
reaction energy +4 kcal/mol

C=C(C)[BH2-:1]/[O+]=[C:2]1\CC1(S)Br>>C=C(C)[BH:1]O[C@@H:2]1C[C@]1(S)Br
broken B1–H3; formed H3–C2
reaction energy -61 kcal/mol

C[C:1]([BH2-]/[O+:3]=[C:4]1\CC1(S)Br)=[CH2:2]>>C[C@@:1]12[BH2-][O+:3]1[C@:4]1(C[C@]1(S)Br)[CH2:2]2
formed C1–O3, C2–C4
reaction energy -14 kcal/mol

C=C(C)[BH2-]/[O+]=C1\C[C:1]1([SH:2])[Br:3]>>C=C(C)[BH2-]/[O+]=C1\C[C:1]1=[S:2].[BrH:3]
broken C1–Br3, S2–H4; formed Br3–H4
reaction energy +26 kcal/mol

Cl[C@@]1(Br)[C@@H]2[O:1][C@@H:2]21.O=C1C[S:3][PH:4]1>>O=C1C[S:3][C@H:2]2[C@H]([C@@]2(Cl)Br)[O:1][PH:4]1
broken O1–C2, S3–P4; formed O1–P4, C2–S3
reaction energy -63 kcal/mol